Computed activation energies (gas phase, electronic energies; relative to separate molecules; closed-shell steps only)

C[C@H:1]1C[C@:2]1(P)[SH:3]>>C[CH2:1]C[C:2](P)=[S:3]
broken C1–C2, S3–H4; formed C1–H4
activation energy 58.0 ± 0.4 kcal/mol

C[C@H]1[CH2:1][C@@:2]1(S)[PH2:3]>>CC([CH3:1])[C:2](S)=[PH:3]
broken C1–C2, P3–H4; formed C1–H4
activation energy 58.9 ± 2.0 kcal/mol

C[C@H]1[CH2:1][C@:2]1(P)[SH:3]>>CC([CH3:1])[C:2](P)=[S:3]
broken C1–C2, S3–H4; formed C1–H4
activation energy 59.0 ± 0.4 kcal/mol

C[C@H]1C[C@:1]1([PH2:2])[SH:3]>>CC1C[C:1]1=[PH:2].[SH2:3]
broken C1–S3, P2–H4; formed S3–H4
activation energy 64.7 ± 0.4 kcal/mol

C[C@H:1]1C[C@:2]1(P)[SH:3]>>C[C:1]1=[C:2](P)C1.[SH2:3]
broken C1–H4, C2–S3; formed S3–H4
activation energy 80.4 ± 2.1 kcal/mol


C/C=[N:1]/[C:2](C)(C(C)C)[OH:3]>>CC(C)[C:2](C)=[O:3].CC=[NH:1]
broken N1–C2, O3–H4; formed N1–H4
activation energy 43.3 ± 0.6 kcal/mol

C/[CH:1]=N/[C:2](C)(O)[CH:3](C)[CH3:4]>>C[CH2:1]/N=[C:2](\C)O.C[CH:3]=[CH2:4]
broken C2–C3, C4–H5; formed C1–H5
activation energy 55.6 ± 0.6 kcal/mol

C/C=N/[C:1](C(C)C)([CH3:2])[OH:3]>>C/C=N/[C:1](C(C)C)=[CH2:2].[OH2:3]
broken C1–O3, C2–H4; formed O3–H4
activation energy 70.4 ± 0.6 kcal/mol

C/C=N/[C:1](C)([OH:2])[CH:3](C)C>>C/C=N/[C:1](C)=[O:2].C[CH2:3]C
broken C1–C3, O2–H4; formed C3–H4
activation energy 82.6 ± 0.6 kcal/mol

C/C=N/[C:1](C(C)C)([CH3:2])[OH:3]>>C/C=N/[C:1](C(C)C)=[O:3].[CH4:2]
broken C1–C2, O3–H4; formed C2–H4
activation energy 82.7 ± 0.6 kcal/mol


CCC(C(C)F)=[C:1]=[CH:2]C[SH:3]>>CC/C([C@@H](C)F)=[CH:1]/[C@@H:2]1C[S:3]1
broken S3–H4; formed C1–H4, C2–S3
activation energy 35.6 ± 0.7 kcal/mol

CC[C:1](=C=[CH:2][CH2:3][SH:4])C(C)F>>CC[C@@H:1](C#[CH:2])[C@@H](C)F.[CH2:3]=[S:4]
broken C2–C3, S4–H5; formed C1–H5
activation energy 43.4 ± 0.7 kcal/mol

CCC(=C=CCS)[CH:1]([CH3:2])[F:3]>>CCC(=C=CCS)[CH:1]=[CH2:2].[FH:3]
broken C1–F3, C2–H4; formed F3–H4
activation energy 58.0 ± 0.7 kcal/mol

CC(F)[C:3](=C=[CH:4]CS)[CH2:2][CH3:1]>>CC(F)[C:3]#C[CH2:4]CS.[CH2:1]=[CH2:2]
broken C1–H5, C2–C3; formed C4–H5
activation energy 59.2 ± 0.7 kcal/mol

CC[C:1](C(C)F)=[C:2]=CC[SH:3]>>CC[C@H:1]([C@@H](C)F)[C:2]1=CC[S:3]1
broken S3–H4; formed C1–H4, C2–S3
activation energy 65.0 ± 0.9 kcal/mol


C/[C:1](Br)=C/[OH:2].CB1C[C:4]1=[CH2:3]>>CB1C[C@H:4]1[CH2:3][C@:1](C)(Br)C=[O:2]
broken O2–H5; formed C1–C3, H5–C4
activation energy 22.9 ± 0.7 kcal/mol

CB1C[C:4]1=[CH2:3].O/[CH:2]=C(\Br)[CH3:1]>>CB1C[C@@H:4]1[CH2:3][C@@H:2](O)C(Br)=[CH2:1]
broken C1–H5; formed C2–C3, H5–C4
activation energy 28.2 ± 0.7 kcal/mol